Loss of hydrogen fluoride, calculated (electronic energies, gas phase; products apart; closed-shell steps only; from a machine-learned potential)

barrier, reaction energy in kcal/mol
COC(N)(F)NC#CO>>CO/C(N)=N/C#CO.F  25.3 ± 0.6  1.2 ± 0.6
CCC/C(CBr)=N/C(O)(O)F>>CCC/C(CBr)=N/C(=O)O.F  35.5 ± 0.8  -3.0 ± 0.8
CCC/C(CBr)=N/C(O)(O)F>>CCC/C(=C\Br)N=C(O)O.F  40.1 ± 0.8  10.3 ± 0.8
CN1CNC(F)CC1=S>>CN1CN=CCC1=S.F  42.6 ± 0.6  11.3 ± 0.6
CCCC(N)(F)CF>>CCC/C(N)=C/F.F  43.1 ± 0.6  18.2 ± 0.6
C[C@]1(C[C@](C)(O)F)CO1>>CC(=O)CC1(C)CO1.F  44.2 ± 0.6  11.9 ± 0.6
C=NCC(C)(F)S>>C=NCC(C)=S.F  45.0 ± 0.5  12.9 ± 0.5
CO[C@]1(F)C=C[C@H](C)C1>>COC1=CC=C(C)C1.F  46.6 ± 0.7  13.1 ± 0.6
C#CC(F)(CNC)NCl>>C#C/C(CNC)=N/Cl.F  48.4 ± 0.6  7.7 ± 0.6
CC[C@H](Br)[C@@](F)(CC)ON>>CC/C(Br)=C(\CC)ON.F  52.0 ± 0.7  22.3 ± 0.7
FCNS>>C=NS.F  52.4 ± 0.3  13.9 ± 0.3
C/C=C(/O)C(O)F>>C=C/C(O)=C/O.F  56.5 ± 0.5  14.2 ± 0.5
C=NCC(C)(F)S>>C=N/C=C(\C)S.F  57.3 ± 0.5  10.7 ± 0.5
C=NCC(C)(F)S>>C=NCC(=C)S.F  59.1 ± 0.5  16.1 ± 0.5
C[C@@H](CON)[C@H](C)F>>C=CC(C)CON.F  60.7 ± 0.6  17.1 ± 0.6
CC(=O)C(C)(F)C1CCC1>>C=C(C(C)=O)C1CCC1.F  69.0 ± 0.7  15.6 ± 0.7
FCC=C=COC=S>>C=C=C=COC=S.F  72.2 ± 0.6  16.8 ± 0.6
CC(C)/C(F)=C\C=O>>CC(C)=C=CC=O.F  77.1 ± 0.6  22.8 ± 0.6
FC1=NC/C(=C/Cl)SC1>>Cl/C=C1/CN=C=CS1.F  81.0 ± 0.6  49.0 ± 0.6